Calculated reaction path (gas phase, electronic energies; ±0.5 kcal/mol)

C=C/C(=C\C)C(=C)CC → C=C/C(=C\C)C1(C)CC1

Start (Å)
C 1.3 -1.7 -2.0
C 1.3 -0.9 -1.0
C 0.2 -0.3 -0.4
C -0.9 -1.0 -0.0
C -1.2 -2.4 -0.1
C 0.3 1.2 -0.2
C 1.2 1.9 -0.8
C -0.7 1.9 0.8
C -0.4 1.5 2.2
H 0.4 -2.0 -2.5
H 2.2 -2.2 -2.4
H 2.3 -0.7 -0.5
H -1.8 -0.4 0.4
H -1.9 -2.7 -0.9
H -1.6 -2.8 0.8
H -0.2 -3.0 -0.3
H 1.9 1.4 -1.5
H 1.3 3.0 -0.7
H -0.6 3.0 0.6
H -1.7 1.7 0.5
H 0.6 1.8 2.5
H -1.1 2.1 2.9
H -0.5 0.5 2.4

Saddle point (Å), 77.0 kcal/mol above the start
C 1.1 -1.5 -2.3
C 1.2 -1.0 -1.0
C -0.0 -0.4 -0.4
C -1.2 -1.0 -0.3
C -1.5 -2.4 -0.7
C 0.2 0.9 0.2
C 1.4 1.7 0.1
C -0.8 1.6 1.1
C 0.1 1.9 2.4
H 0.2 -1.5 -2.8
H 2.0 -2.0 -2.7
H 2.1 -1.0 -0.5
H -2.1 -0.5 0.1
H -2.1 -2.4 -1.6
H -2.1 -2.9 0.1
H -0.6 -3.0 -0.9
H 2.3 1.3 -0.3
H 1.2 2.7 -0.2
H -1.2 2.6 0.7
H -1.6 1.0 1.4
H 1.4 2.0 1.4
H -0.2 2.7 3.1
H 0.5 1.0 2.9

Product (Å), 10.7 kcal/mol from the start
C 1.4 -1.5 -1.8
C 1.3 -0.8 -0.6
C 0.1 -0.3 -0.0
C -1.0 -1.1 0.2
C -1.1 -2.6 -0.1
C 0.1 1.1 0.4
C 1.3 2.0 -0.1
C -1.3 1.9 0.4
C -0.6 1.5 1.7
H 0.5 -1.8 -2.3
H 2.4 -1.9 -2.1
H 2.2 -0.6 -0.1
H -1.9 -0.7 0.6
H -1.8 -2.8 -0.9
H -1.5 -3.1 0.8
H -0.1 -3.0 -0.3
H 1.4 1.9 -1.2
H 1.1 3.0 0.2
H -1.2 2.9 0.1
H -2.1 1.3 0.1
H 2.2 1.6 0.4
H -0.1 2.3 2.2
H -1.0 0.7 2.3

Bond lengths, start to saddle to product (Å; atoms in order): C9-H21 1.09, 1.64, 3.03; C6-C9 2.53, 2.41, 1.51; C7-H21 3.38, 1.25, 1.09


N#CCC1CS1.[BH4-] → B.CC([S-])CC#N

Start (Å)
C -1.0 1.3 0.0
S -2.7 0.6 -0.4
C -1.3 -0.1 0.6
C -0.5 -1.2 -0.1
C -1.2 -2.5 0.2
N -1.7 -3.5 0.5
H -1.0 2.1 0.7
H -0.3 1.4 -0.8
H -1.4 -0.1 1.6
H -0.5 -1.1 -1.1
H 0.5 -1.2 0.3
B 2.2 0.9 -0.3
H 1.7 0.4 -1.3
H 1.9 2.1 -0.3
H 3.4 0.8 -0.4
H 1.8 0.4 0.7

Saddle point (Å), 18.3 kcal/mol above the start
C -0.3 1.1 -0.4
S -2.2 1.1 -1.5
C -1.2 -0.1 -0.5
C -0.7 -1.2 -1.3
C 0.2 -2.2 -0.5
N 0.8 -3.0 0.0
H -0.5 1.8 0.4
H 0.4 1.3 -1.1
H -1.7 -0.4 0.4
H -1.5 -1.8 -1.7
H -0.1 -0.9 -2.1
B 1.4 0.9 1.7
H 1.0 0.5 0.6
H 1.7 2.1 1.5
H 2.3 0.3 2.1
H 0.4 0.8 2.5

Product (Å), -4.3 kcal/mol from the start
C -0.1 1.0 -0.1
S -2.3 1.0 -1.7
C -1.2 0.1 -0.6
C -0.6 -1.1 -1.3
C 0.2 -2.0 -0.6
N 0.9 -2.7 0.1
H -0.5 1.8 0.4
H 0.5 1.3 -1.0
H -1.7 -0.3 0.3
H -1.5 -1.7 -1.7
H -0.1 -0.8 -2.2
B 1.3 0.9 1.9
H 0.7 0.4 0.5
H 1.7 2.0 1.6
H 2.1 -0.0 1.8
H 0.4 0.8 2.6

Bond lengths, start to saddle to product (Å; atoms in order): C1-S2 1.83, 2.18, 2.73; B12-H13 1.24, 1.28, 1.62; C1-H13 3.13, 1.73, 1.13